C/C=C\C#N with 5 partners: lowest calculated barriers found (gas phase, no zero-point energy; relative to the pair in contact; products in contact; closed-shell steps only; ±1.9 kJ/mol)

| partner | products | barrier (kJ/mol) | reaction energy (kJ/mol) |
|---|---|---|---|
| chloride | C/C=C/Cl.[C-]#N | 307 | 164 |
| fluoride | C=C[CH-]C#N.F | 19 | -4 |
| methoxide | C/C=[C-]\C#N.CO | 2 | -14 |
| bromide | C/C=C/Br.[C-]#N | 318 | 194 |
| cyanomethanide | CC([CH-]C#N)CC#N | 26 | -72 |